Computed reactions and their energies (gas phase, no zero-point energy; reactants and products apart; closed-shell steps only; from a machine-learned potential, ±0.8 kcal/mol)

reaction, reaction energy (kcal/mol)
CC(Cl)CC=N.CN(C)C1=CC1>>C[C@H](Cl)C[C@@H](N)[C@H]1C=C1N(C)C  -23
CC(Cl)CC=N.CN(C)C1=CC1>>C[C@H](Cl)CCN[C@@H]1C=C1N(C)C  -16
C=CC(N)SC(O)(O)OCO>>C=CC(N)SC(=O)O.C=O.O  13
C=CC(N)SC(O)(O)OCO>>C=CC(N)S.O=C(O)OCO  -4
C=CC(N)SC(O)(O)OCO>>C=CC(N)SC(=O)O.OCO  -1
C=CC(N)SC(O)(O)OCO>>C=CC(N)SC(O)(O)O.C=O  17
C=CC(N)SC(O)(O)OCO>>C=C[C@H](N)[C@](O)(OCO)SO  20
N#CC(=O)C1(N)CCCC1=N>>N=C1N=C2CCCC2(N)C1=O  0
N#CC(=O)C1(N)CCCC1=N>>C=CC/C(N)=C(/N)C(=O)C#N  10
N#CC(=O)C1(N)CCCC1=N>>CCCC(N)(C#N)C(=O)C#N  8
N#CC(=O)C1(N)CCCC1=N>>CCCC(=N)C(=N)C(=O)C#N  16
FCNN=S.N#C[C@H]1N[C@H]1S>>N#C[C@H]1N[C@H]1SN(S)NCF  -1
FCNN=S.N#C[C@H]1N[C@H]1S>>FCNN=S.N#CC1[NH2+][C-]1S  45
C1PC2CN12.C=C=NC(F)=S>>C=C/N=C(/F)SP1CN2CC21  -45
C1PC2CN12.C=C=NC(F)=S>>FC(=S)/N=C\CP1CN2CC21  -40
C1PC2CN12.C=C=NC(F)=S>>C=C(/N=C(/F)S)[C@H]1P[C@H]2CN21  -34
NC[C@H]1CN[C@@H](PO)[C@@H]1Cl>>Cl.NCC1C=C(PO)NC1  14
NC[C@H]1CN[C@@H](PO)[C@@H]1Cl>>NC[C@@H]1[C@H](PO)NC[C@H]1Cl  1
NC[C@H]1CN[C@@H](PO)[C@@H]1Cl>>C=C1CN[C@@H](PO)[C@@H]1Cl.N  17
CC#CCF.[CH2-][S+](C)C>>CC1=C(CF)C1.CSC  -37
CC#CCF.[CH2-][S+](C)C>>CC#CC[CH-][S+](C)C.F  -14
C/C=C(\O)ONCF>>CCC(=O)O.N=CF  -53
C/C=C(\O)ONCF>>CC=C=O.ONCF  14
CC[C@H](C)[C@@H](Cl)CC#N>>CCC(C)/C=C/C#N.Cl  17
CC[C@H](C)[C@@H](Cl)CC#N>>CC/C(C)=C\CC#N.Cl  18
CC[C@H](C)[C@@H](Cl)CC#N>>CC[C@H](C)[C@@H](Cl)C=C=N  27
CC[C@H](C)[C@@H](Cl)CC#N>>CC[C@@H]1CC(=N)C[C@@H]1Cl  0
CNC/C=C\Cl.N=C(Cl)C1=C(Cl)OO1>>CN(C/C=C\Cl)C(=N)C1=C(Cl)OO1.Cl  -11
CNC/C=C\Cl.N=C(Cl)C1=C(Cl)OO1>>CNC[C@H]1[C@@H](Cl)NC(Cl)=C2OO[C@]21Cl  -30
C=C(O)COC.O=C1BOC1F>>COCC(=O)C[C@]1(O)BO[C@H]1F  -30
C=C(O)COC.O=C1BOC1F>>CO/C=C(/O)C[C@]1(O)BO[C@@H]1F  -21
C=C=C(OC)/C(F)=C/N>>C=C1C(OC)=C(F)C1N  -3
C=C=C(OC)/C(F)=C/N>>COC1=C(C)C1(F)C=N  8
C=C=C(OC)/C(F)=C/N>>C=C=C=C(F)CN.C=O  26